Computed reactions, easiest found (gas phase, no zero-point energy; products apart)

C[C@@H]1[C@H]2[C@@H](F)[C@]21F

| product | reaction energy (kcal/mol) | barrier (kcal/mol) | kind |
|---|---|---|---|
| C/C=C(F)/C=C/F | -31.6 ± 0.5 | 34.2 ± 0.5 |  |
| C/C=C/C(F)=C/F | -27.3 ± 0.5 | 48.3 ± 2.1 |  |
| CC1C=C1C(F)F | -0.1 ± 0.5 | 73.4 ± 0.5 |  |
| C[C@H]1/C(=C\F)[C@H]1F | -5.6 ± 0.5 | 77.3 ± 2.1 |  |
| C=C[C@@]1(F)C[C@H]1F | -15.4 ± 0.5 | 84.1 ± 0.5 |  |
| C[C@H]1C2=C1[C@H]2F.F | +53.9 ± 0.5 | 87.6 ± 0.5 | loss of hydrogen fluoride |

C#CC(N=C=NN)OC

| product | reaction energy (kcal/mol) | barrier (kcal/mol) | kind |
|---|---|---|---|
| COC=C=CN(N)C#N | -12.9 ± 0.6 | 26.7 ± 0.6 | [3,3] sigmatropic shift |
| C#C/C=N\C=N\N.C=O | +2.9 ± 0.6 | 45.0 ± 0.6 | loss of formaldehyde |
| C#C/C=N/C=N\N.C=O | -0.6 ± 0.6 | 45.3 ± 0.6 | loss of formaldehyde |
| N/N=C1/N2[C@@H]3OCC[C@@]132 | -6.8 ± 0.7 | 60.5 ± 0.6 |  |
| COC=C=CN=C=NN | -3.4 ± 0.6 | 65.3 ± 0.7 | [1,3] shift of a group |
| C#CC(/N=C/N=N)OC | +0.5 ± 0.6 | 86.3 ± 0.7 | [1,3] hydrogen shift |